Computed reactions and their energies (gas phase, electronic energies; reactants and products apart; from a machine-learned potential, ±2 kJ/mol)

# O=C(O)SC1CO1
* O=C=O.SC1CO1, reaction energy -20 kJ/mol  (loss of carbon dioxide)
* O=C(O)OCC=S, reaction energy -67 kJ/mol
* O=CCSC(=O)O, reaction energy -100 kJ/mol
* OC(=S)OC1CO1, reaction energy 61 kJ/mol  ([1,3] shift of a group)
# CC(C=N)C=O.NN/C=C1\CN1
* C[C@H](C=N)[C@H](O)[C@@H]1NNCC1=N, reaction energy -253 kJ/mol